[1,3] hydrogen shift, calculated (gas phase, electronic energies; closed-shell steps only; from a machine-learned potential)

(reaction energy; kcal/mol)
NC(=O)C1CCCC1=O → N/C(O)=C1\CCCC1=O: 6.2 ± 0.6
O=C1CCCC1O → OC1=CCCC1O: 10.3 ± 0.3
O=C1[C@@H](C(F)F)CC[C@@H]1[N+](=O)[O-] → O=C1/C(=[N+](/[O-])O)CCC1C(F)F: 2.0 ± 0.8
C=C(C)NN(CC)SC → CCN(N=C(C)C)SC: -8.8 ± 0.6
CNC(CS)(CCl)OC → C[NH2+]C([CH-]Cl)(CS)OC: 57.1 ± 0.6
CC(=O)O[C@@H]1CC[C@@H](CCl)C1=O → CC(=O)OC1CCC(CCl)=C1O: 3.8 ± 0.8